Lowest calculated barriers found (gas phase, no zero-point energy; reactants and products apart; closed-shell steps only; from a machine-learned potential)

COCO/N=C(\N)C(C)(N)F

| product | barrier (kcal/mol) | reaction energy (kcal/mol) | kind |
|---|---|---|---|
| C=C(N)/C(N)=N/OCOC.F | 40.9 ± 0.8 | +15.5 ± 0.8 | loss of hydrogen fluoride |
| COCONC(=N)C(C)(N)F | 71.8 ± 0.8 | +11.3 ± 0.8 |  |
| C=O.CO/N=C(\N)C(C)(N)F | 79.0 ± 0.8 | +15.1 ± 0.8 | loss of formaldehyde |

O=C(F)C1CN1CS

| product | barrier (kcal/mol) | reaction energy (kcal/mol) | kind |
|---|---|---|---|
| O=C(F)C1C[NH+]1C[S-] | 37.4 ± 0.6 | +22.9 ± 0.6 | [1,3] hydrogen shift |
| O/C(F)=C\C/N=C\S | 43.6 ± 0.6 | -2.9 ± 0.6 |  |
| O[C@@]1(F)SCN2C[C@H]21 | 69.7 ± 0.6 | +45.7 ± 0.6 |  |
| O/C(F)=C/C/N=C/S | 74.9 ± 0.6 | +3.6 ± 0.6 |  |
| O/C(F)=C1\CN1CS | 81.6 ± 0.6 | +36.7 ± 0.6 | [1,3] hydrogen shift |

CC1=C(C(F)=C=C=O)CN1

| product | barrier (kcal/mol) | reaction energy (kcal/mol) | kind |
|---|---|---|---|
| C=C1NC/C1=C(\F)C=C=O | 29.8 ± 0.7 | -3.9 ± 0.7 | [1,5] hydrogen shift |
| CC(=N)C1=C(F)C(=C=O)C1 | 35.9 ± 0.7 | -10.7 ± 0.7 | [1,5] shift of a group |
| C=C1[NH2+]C/C1=C(\F)C#C[O-] | 78.3 ± 0.7 | +32.5 ± 0.7 | [1,3] hydrogen shift |
| C=N.CC#CC(F)=C=C=O | 82.7 ± 2.1 | +35.0 ± 0.7 | retro-[2+2] cycloaddition |

C[C@@H]1[C@H](C)CCN[C@@H]1N

| product | barrier (kcal/mol) | reaction energy (kcal/mol) | kind |
|---|---|---|---|
| C[C@@H]1CCN=C[C@@H]1C.N | 63.0 ± 0.6 | +12.2 ± 0.6 | loss of ammonia |
| C[C-]1[C@H](C)CC[NH2+][C@@H]1N | 77.8 ± 0.6 | +70.7 ± 0.7 | hydrogen shift |
| C=N[C@H](N)[C@H](C)C(C)C | 113.7 ± 0.6 | +16.9 ± 0.6 |  |

C[C@@H]1N=N[C@H]1Cl.ClC12[CH-][S+]1O2

| product | barrier (kcal/mol) | reaction energy (kcal/mol) | kind |
|---|---|---|---|
| CC1C(Cl)[N-]N1C1[S+]2OC12Cl | 30.8 ± 2.1 | +24.1 ± 2.1 | addition |

CCS[C@@]1(N)N[C@]1(N)S

| product | barrier (kcal/mol) | reaction energy (kcal/mol) | kind |
|---|---|---|---|
| CCSC(N)(N)C(N)=S | 27.2 ± 0.6 | -30.0 ± 0.6 |  |
| CCS[C@@]1(N)N[C@]1([NH3+])[S-] | 29.0 ± 0.6 | +9.0 ± 0.6 | [1,3] hydrogen shift |
| CCSC(=N)C(=N)N.S | 32.1 ± 0.6 | -12.9 ± 0.7 | loss of hydrogen sulfide |
| CCSC1=NC1(N)S.N | 50.7 ± 0.6 | +16.3 ± 0.7 | loss of ammonia |
| CCSC(N)(N)C(=N)S | 54.8 ± 0.7 | -18.1 ± 0.6 |  |